Easiest reactions found, calculated (gas phase, no zero-point energy; reactants and products apart; ±0.5 kcal/mol)

BO.CC#C/C=N/C
  BOC(C)=C=CNC   activation energy 28.4 kcal/mol   ΔE -9.3 kcal/mol  (addition)
BO.C=NCF
  OBF.[CH]N=C.[H][H]   activation energy 32.1 kcal/mol   ΔE +11.1 kcal/mol  (loss of hydrogen)
  OBCNCF   activation energy 35.3 kcal/mol   ΔE -31.9 kcal/mol  (addition)
  BOCNCF   activation energy 39.3 kcal/mol   ΔE -16.1 kcal/mol  (addition)
BO.C#C/C=N\C
  C#CBO.[C-]#[N+]C.[H][H]   activation energy 52.5 kcal/mol   ΔE +14.8 kcal/mol  (loss of hydrogen)
  CNC=C=CBO   activation energy 52.7 kcal/mol   ΔE -35.7 kcal/mol  (addition)
  BO/C=C/C=N\C   activation energy 57.1 kcal/mol   ΔE -28.9 kcal/mol  (addition)